Addition, calculated (electronic energies, gas phase; relative to separate molecules; closed-shell steps only)

barrier, reaction energy in kcal/mol
- C=CC(=O)OC.O=P(O)(O)O → C=C=C(OC)OP(O)(O)(O)O: 52.3 ± 0.8, 48.8 ± 0.8
- C=CO.COC(=O)/C=C\S → COC(=O)[C@H](C=S)[C@H](C)O: 26.9 ± 0.7, -18.3 ± 0.7
- C=CC(=N)CCl.N=C=C(N)N → CC(C(=N)CCl)C(N)(N)C#N: 14.6 ± 0.8, -54.2 ± 0.8
- BO.C/C=C/C(=O)OC → BOC(O)(/C=C/C)OC: 38.0 ± 0.6, 9.3 ± 0.6
- COC(=O)/C=C\C(=O)O.S → COC(=O)C(S)C=C(O)O: 28.9 ± 0.8, -0.5 ± 0.7
- C=CC(=O)OC.O=CO → C=C=C(OC)OC(O)O: 59.0 ± 0.4, 44.7 ± 0.4
- COC(=O)/C=C/CO.Cl → COC(=O)C(Cl)CCO: 48.0 ± 0.6, -15.0 ± 0.6
- C=C1NN(C)S1.CC1=NCOB1 → C=C1BOCN1C1(C)NN(C)S1: 40.8 ± 0.9, -10.1 ± 0.9
- COC(=O)/C=C\Cl.Nc1ccccc1 → CO[C@](O)(/C=C\Cl)[C@H]1C=CC=CC1=N: 49.5 ± 1.0, 31.3 ± 1.0
- Br.COC(=O)/C=C/C(=O)O → COC(=O)/C=C/C(O)(O)Br: 21.4 ± 0.7, 6.5 ± 0.7
- C=CO.COC(=O)/C=C/CCl → COC(=O)[C@H](/C=C/Cl)[C@@H](C)O: 37.5 ± 0.8, -21.5 ± 0.8
- C=CO.COC(=O)/C=C/Oc1ccccc1 → COC(=O)/C=C/OC1=CCC(CC=O)C=C1: 47.8 ± 0.7, 3.0 ± 0.7
- C=CO.COC(=O)/C=C\Br → COC(O)(/C=C\O)/C=C\Br: 77.1 ± 0.7, 2.5 ± 0.7
- C=CC(=O)OC.OO → C=CC(O)(OC)OO: 37.4 ± 0.3, 0.5 ± 0.3
- C=CC(=O)OC.P → C=CC(O)(P)OC: 51.8 ± 0.5, 8.3 ± 0.5